Loss of water: 6 computed examples (gas phase, electronic energies; products apart; closed-shell steps only; machine-learned potential, ±0.7 kcal/mol)

barrier, reaction energy in kcal/mol
- C/C(S)=C(\C)CO → C=C(C)C(C)=S.O: 29.9, 4.3
- ON1CNN[C@]1(O)[Si@@H]1CS1 → O.O=C1NNCN1[SiH]1CS1: 39.2, -68.3
- CCC1(O)CC(CF)=CN1 → CCC1=NC=C(CF)C1.O: 53.8, 9.7
- C/C(=C/O)C(O)CNO → C/C(=C/O)C(O)C=N.O: 58.8, -26.0
- CCP(CCF)C(C)CO → C=C(C)P(CC)CCF.O: 72.5, 8.7
- NN(CF)CCO → C=CN(N)CF.O: 73.7, 9.0